Isomers, calculated energies in kcal/mol (gas phase, no zero-point energy; best shapes found; from a machine-learned potential)

O=C1CC2=C1CCCC2 < C=C1CCCCC1=C=O < C=CCC(=C=O)C(=C)C < C=CCC(=C)C(=C)C=O < C#CCCCCC#CO
0.0, 2.1 ± 0.4, 20.4 ± 0.4, 22.0 ± 0.4, 67.0 ± 0.4

---

C=CC#[N+]/C=C(\[O-])SCO < C=C=C=NCC(=O)SCO < OCSC12CN1C#CCO2
0.0, 4.9 ± 0.7, 68.1 ± 0.7

---

CC#C/C(C)=N\C=S < CC#C/C(C)=N/C=S < CC#CC1(C)N=CS1
0.0, 1.4 ± 0.6, 5.4 ± 0.6

---

CN/C(O)=C/OC(C)=N < C=C(N)OC/C(O)=N/C < C=C(N)O/C=C(\O)NC
0.0, 4.1 ± 0.6, 12.5 ± 0.6